Computed reactions, easiest found (gas phase, electronic energies; products apart, ions in contact; machine-learned potential)

reaction, barrier, reaction energy (kcal/mol)
CB1CN=CCC1C >> C=CC/C=N\CBC  32.4 ± 0.6  30.6 ± 0.6
CB1CN=CCC1C >> CBC/N=C\C=C/C  35.7 ± 0.6  27.4 ± 0.6
CB1CN=CCC1C >> C=BC/N=C\CCC  66.7 ± 0.6  46.1 ± 0.6
CB1CN=CCC1C >> CB1C=NCCC1C  66.7 ± 0.6  1.6 ± 0.6
CB1CN=CCC1C >> CB1CN[C]CC1C  79.2 ± 0.6  34.0 ± 0.6
CB1CN=CCC1C >> [C-]#[N+]CB(C)C(C)C  86.4 ± 0.6  14.9 ± 0.6
C=CCC(=N)OC=C >> C=CCC#N.CC=O  37.2 ± 0.6  -1.0 ± 0.6
C=CCC(=N)OC=C >> N=C1C=CCCCO1  53.0 ± 0.6  -15.4 ± 0.6
C=CCC(=N)OC=C >> C#C.C=CCC(N)=O  53.8 ± 0.6  17.9 ± 0.6
C=CCC(=N)OC=C >> C=CC.C=COC#N  56.9 ± 0.6  27.8 ± 0.6
C=CCC(=N)OC=C >> C=CC=C=N.CC=O  64.7 ± 0.6  21.6 ± 0.6
C=CCC(=N)OC=C >> N=C1C[C@@H]2CC[C@@H]2O1  79.2 ± 0.6  -16.3 ± 0.6
C=CCC(=N)OC=C >> C=COC1=NCCC1  91.5 ± 0.6  -12.9 ± 0.6
CC[SiH](C)C([SiH3])=C=C=O >> CC[Si@@H](C)[C@H]1[SiH2]C1=C=O  48.6 ± 0.7  -12.3 ± 0.6
CC[SiH](C)C([SiH3])=C=C=O >> CC[Si]1(C)C([SiH3])=C1[C]O  61.4 ± 0.7  45.0 ± 0.6
CC[SiH](C)C([SiH3])=C=C=O >> C[SiH]1CCC(C=O)=C1[SiH3]  62.3 ± 0.7  -35.6 ± 0.6
CC[C@@H]1C(C)=C(C=S)C[C@@H]1C >> C=C1/C(=C\S)C[C@H](C)[C@@H]1CC  29.4 ± 0.8  8.2 ± 0.8
CC[C@@H]1C(C)=C(C=S)C[C@@H]1C >> C[C@@H]1[C@H]2[C@@H](C)C/C(=C/S)[C@]21C  55.3 ± 0.8  15.9 ± 0.8
CC[C@@H]1C(C)=C(C=S)C[C@@H]1C >> CC[C@H]1[C@@H](C)C[C@@]2(C=S)C[C@@H]12  64.4 ± 2.2  14.1 ± 0.8
C=C/C(=C/N)C(=S)N=C >> C=C/C(C=N)=C(/S)N=C  13.6 ± 0.6  10.0 ± 0.6
CC(=O)O[S+](C)CCl >> CC(=O)OC[S+](C)Cl  33.1 ± 0.6  -6.1 ± 0.6
CC(=O)O[S+](C)CCl >> C=[S+]CCl.CC(=O)O  38.9 ± 0.6  1.7 ± 0.6
CC(=O)O[S+](C)CCl >> C/[S+]=C/Cl.CC(=O)O  42.2 ± 0.6  -4.1 ± 0.6